Calculated reaction path (gas phase, no zero-point energy; ±0.6 kcal/mol)

CSC(C)=C=C=N → CC#CC#N.CS (loss of methanethiol)

14
reactant, positions in Å
C 2.077 1.170 -0.756
S 0.292 1.394 -0.641
C -0.277 -0.103 0.080
C 0.693 -1.216 0.346
C -1.571 -0.197 0.357
C -2.818 -0.083 0.568
N -4.024 -0.158 0.853
H 2.448 2.081 -1.221
H 2.532 1.066 0.224
H 2.336 0.326 -1.389
H 1.465 -0.899 1.046
H 1.187 -1.532 -0.572
H 0.160 -2.062 0.770
H -4.548 0.686 0.635

14
transition state, 39.6 kcal/mol above the reactant
C 0.856 1.555 0.686
S -0.218 1.042 -0.677
C -0.302 -0.787 -0.360
C 0.872 -1.522 -0.922
C -1.357 -1.308 0.292
C -2.214 -0.326 0.665
N -2.708 0.746 0.832
H 0.861 2.641 0.710
H 0.472 1.159 1.622
H 1.862 1.189 0.503
H 1.805 -1.181 -0.468
H 0.956 -1.365 -1.997
H 0.748 -2.583 -0.718
H -1.676 1.215 0.134

14
product, -3.9 kcal/mol relative to the reactant
C 1.080 1.899 0.346
S 0.559 1.852 -1.386
C -0.513 -1.390 0.021
C 0.668 -1.827 -0.704
C -1.493 -1.019 0.623
C -2.602 -0.574 1.299
N -3.538 -0.189 1.870
H 0.736 2.805 0.834
H 0.724 1.025 0.885
H 2.166 1.896 0.338
H 1.567 -1.457 -0.215
H 0.648 -1.434 -1.718
H 0.710 -2.913 -0.739
H -0.757 1.800 -1.155

Changing bonds at start, saddle and product (Å; atoms numbered as listed): S2–C3 1.76, 1.86, 3.69; N7–H14 1.02, 1.33, 4.57; S2–H14 5.06, 1.68, 1.34


C=C(NCCN)[SiH](S)CC → C=CN.CC[SiH](S)C(C)=N

26
reactant, positions in Å
C 2.502 -0.256 0.283
C 1.189 -0.170 0.003
N 0.723 0.390 -1.201
C -0.381 1.334 -1.103
C 0.020 2.658 -0.468
N 1.050 3.289 -1.293
Si -0.090 -0.998 1.097
S 0.820 -2.025 2.733
C -1.138 -2.148 0.066
C -2.285 -2.807 0.831
H 3.245 0.180 -0.374
H 2.848 -0.771 1.165
H 1.482 0.825 -1.711
H -1.195 0.884 -0.532
H -0.764 1.515 -2.110
H 0.450 2.461 0.514
H -0.870 3.280 -0.323
H 1.515 4.029 -0.788
H 0.637 3.710 -2.115
H -0.947 -0.003 1.781
H 1.468 -2.904 1.956
H -0.471 -2.905 -0.356
H -1.515 -1.580 -0.789
H -1.912 -3.389 1.673
H -2.857 -3.476 0.188
H -2.973 -2.061 1.229

26
transition state, 57.0 kcal/mol above the reactant
C 1.964 0.560 0.417
C 0.942 -0.261 -0.087
N 0.517 -0.101 -1.347
C -0.390 1.720 -1.263
C 0.426 2.579 -0.513
N 1.428 3.313 -1.251
Si -0.271 -1.156 1.030
S 0.744 -2.067 2.679
C -1.286 -2.359 0.042
C -2.406 -3.027 0.841
H 2.740 0.889 -0.271
H 2.279 0.450 1.449
H 1.264 0.331 -1.897
H -1.334 1.400 -0.845
H -0.341 1.751 -2.341
H 1.186 1.694 0.220
H -0.036 3.055 0.351
H 2.112 3.723 -0.632
H 1.014 4.064 -1.786
H -1.154 -0.172 1.705
H 1.539 -2.820 1.905
H -0.613 -3.107 -0.383
H -1.686 -1.803 -0.811
H -2.005 -3.595 1.681
H -2.981 -3.711 0.218
H -3.096 -2.287 1.246

26
product, 8.2 kcal/mol relative to the reactant
C 2.531 0.639 0.440
C 1.532 -0.296 -0.180
N 1.540 -0.659 -1.410
C -1.421 1.604 -0.842
C -0.744 2.642 -0.346
N 0.433 3.171 -0.874
Si 0.178 -1.069 0.885
S 1.119 -2.435 2.247
C -1.098 -1.933 -0.154
C -2.277 -2.465 0.663
H 3.330 0.877 -0.262
H 2.962 0.200 1.341
H 2.332 -0.235 -1.902
H -2.288 1.227 -0.323
H -1.120 1.116 -1.760
H 2.030 1.567 0.723
H -1.058 3.105 0.581
H 0.547 4.159 -0.726
H 0.597 2.925 -1.837
H -0.403 -0.068 1.802
H 1.604 -3.224 1.277
H -0.591 -2.744 -0.682
H -1.437 -1.240 -0.926
H -1.942 -3.156 1.434
H -2.990 -2.991 0.028
H -2.811 -1.653 1.156

Bond lengths, start to saddle to product (Å; atoms in order): N3–C4 1.46, 2.04, 3.77; C5–H16 1.09, 1.38, 3.16; C1–H16 3.41, 1.39, 1.09